Lowest calculated barriers found (gas phase, electronic energies; reactants and products apart; closed-shell steps only)

product, barrier, reaction energy (kcal/mol)

Reactions of NNC(N)(O)CC(=O)O
N.NNC(=O)CC(=O)O	39.2 ± 0.6	-3.2 ± 0.6  (loss of ammonia)
C=C(O)O.N/N=C(/N)O	39.8 ± 0.6	+29.6 ± 0.6
N=C(CC(=O)O)NN.O	39.8 ± 0.6	+7.8 ± 0.6  (loss of water)
N/N=C(\N)CC(=O)O.O	41.1 ± 0.6	+2.3 ± 0.6  (loss of water)
NC(=O)CC(=O)O.NN	42.5 ± 0.6	+2.3 ± 0.6
N/C(O)=C\C(=O)O.NN	56.6 ± 0.6	+12.6 ± 0.6
NNC1(N)CC(O)(O)O1	57.8 ± 0.6	+21.5 ± 0.6

* * *

Reactions of CC#CC(P)NCCl
C=NC(P)C#CC.Cl	25.8 ± 0.6	+19.1 ± 0.6  (loss of hydrogen chloride)
CC#CC=P.NCCl	48.2 ± 0.6	+12.3 ± 0.6
CC=C=CP.N=CCl	54.7 ± 0.6	+13.7 ± 0.6

* * *

Reactions of CC/C(C)=N/CC1CC1
C/C=C(\C)NCC1CC1	65.2 ± 0.6	+2.9 ± 0.6  ([1,3] hydrogen shift)
C=CCC/N=C(\C)CC	70.9 ± 2.1	-6.1 ± 0.6
C/C=C/C/N=C(\C)CC	71.4 ± 2.1	-6.9 ± 0.6
C=C(C)C/N=C(\C)CC	71.9 ± 2.1	-8.8 ± 0.6
C1CC1.C=NC(=C)CC	77.8 ± 0.6	+26.9 ± 0.6

* * *

Reactions of C=C1[C@H]2S[C@@H](/N=C(/C)O)ON12
C=C1C(S)N1O/C=N/C(C)=O	21.7 ± 0.8	+1.8 ± 0.8

* * *

Reactions of C=CC(=C)C.CC(=O)CCCl
C=C(CCCl)OC(C)C(=C)C	41.3 ± 0.8	-3.2 ± 0.8  (addition)
C=CC(C)COC(=C)CCCl	48.0 ± 0.8	+0.5 ± 0.8  (addition)
C=C(C)CCOC(=C)CCCl	48.1 ± 0.8	-0.9 ± 0.8  (addition)
CC(=O)CC(Cl)CC=C(C)C	53.1 ± 2.1	-24.0 ± 0.8  (addition)
C=C[C@H](C)C[C@H](CCl)C(C)=O	78.3 ± 0.8	-18.4 ± 0.8  (addition)

* * *

Reactions of COCNO/C(=N\O)C(C)=S
CC(=S)C(=O)NO.COC=N	31.0 ± 0.8	-44.7 ± 0.8
CC(=S)C(=O)N=O.COCN	33.7 ± 2.1	-6.3 ± 2.1
C=NO/C(=N\O)C(C)=S.CO	49.7 ± 0.8	+9.5 ± 0.8  (loss of methanol)
CC(=S)/C(O)=N/O.COC=N	51.5 ± 0.8	-39.3 ± 0.8
CC(=[SH+])/C([O-])=N/O.COC=N	66.9 ± 2.1	-18.4 ± 0.8